Easiest reactions found, calculated (gas phase, electronic energies; reactants and products apart; closed-shell steps only)

From C=CC(=N)C(N)=O

| product | barrier (kcal/mol) | reaction energy (kcal/mol) | kind |
|---|---|---|---|
| C=CC(=[NH2+])C(=N)[O-] | 30.7 ± 0.5 | +26.1 ± 0.5 | [1,4] hydrogen shift |
| C=CC(=N)C(=N)O | 50.3 ± 0.5 | +15.7 ± 0.5 | [1,3] hydrogen shift |
| CC=C=N.N=C=O | 69.3 ± 0.5 | +25.6 ± 0.5 | loss of isocyanic acid |
| C=C=C(N)C(N)=O | 75.3 ± 0.5 | +14.6 ± 0.5 | [1,3] hydrogen shift |
| N=C1CCNC1=O | 86.0 ± 0.5 | -10.2 ± 0.5 |  |


From C=NC(P)=C=COC

| product | barrier (kcal/mol) | reaction energy (kcal/mol) | kind |
|---|---|---|---|
| CO/C=C1\CN=C1P | 32.0 ± 0.6 | -11.6 ± 0.6 | ring closure (ring of 4) |
| C=NC(=P)/C=C/OC | 44.4 ± 0.6 | -22.6 ± 0.6 | [1,3] hydrogen shift |
| C/N=C1\P\C1=C\OC | 50.7 ± 0.6 | -8.5 ± 0.6 |  |
| C/N=C1\P\C1=C/OC | 51.5 ± 0.6 | -7.0 ± 0.6 |  |
| C#CC(P)N=C.C=O | 54.7 ± 0.6 | +17.3 ± 0.6 | loss of formaldehyde |


From N#C/C=C\Cl.O=C=C=NO

| product | barrier (kcal/mol) | reaction energy (kcal/mol) | kind |
|---|---|---|---|
| N#C[C@@H]1C(=O)/C(=N/O)[C@@H]1Cl | 13.7 ± 0.7 | -41.3 ± 0.7 | [2+2] cycloaddition |
| N#C[C@@H]1/C(=N/O)C(=O)[C@@H]1Cl | 21.6 ± 0.7 | -39.1 ± 0.7 | [2+2] cycloaddition |


From C/C(N=S)=N/CO

| product | barrier (kcal/mol) | reaction energy (kcal/mol) | kind |
|---|---|---|---|
| C=N/C(C)=N\SO | 15.8 ± 2.1 | -13.0 ± 2.1 | [1,5] shift of a group |


From CC(=O)CC/N=C(/N)[O-]

| product | barrier (kcal/mol) | reaction energy (kcal/mol) | kind |
|---|---|---|---|
| C/C(O)=C/C/N=C(/N)[O-] | 76.2 ± 0.6 | +2.2 ± 0.6 | [1,3] hydrogen shift |


From CS[C@@]1(C(C)=O)C[C@H]1C

| product | barrier (kcal/mol) | reaction energy (kcal/mol) | kind |
|---|---|---|---|
| CSC1=C(C)OC(C)C1 | 45.5 ± 0.6 | -7.3 ± 0.6 | [1,3] shift of a group |
| C=CC/C(SC)=C(/C)O | 55.7 ± 0.6 | +7.5 ± 0.6 |  |
| C/C(O)=C1\CC1C.C=S | 56.6 ± 0.6 | +49.8 ± 0.6 |  |
| C=C(C)/C(SC)=C(/C)O | 60.8 ± 0.7 | +1.4 ± 0.6 |  |
| C=C(O)[C@]1(SC)C[C@H]1C | 67.7 ± 0.7 | +11.9 ± 0.6 | [1,3] hydrogen shift |


From C=C=C=C1C(S)=CSC1(C)Br

| product | barrier (kcal/mol) | reaction energy (kcal/mol) | kind |
|---|---|---|---|
| C=C=CC1=C([S-])C=[S+]C1(C)Br | 30.8 ± 0.8 | +11.6 ± 2.1 | [1,4] hydrogen shift |
| CC#CC1=C([S-])C=[S+]C1(C)Br | 48.2 ± 0.8 | +11.7 ± 2.2 | [1,6] hydrogen shift |
| C=C=C=C1[C@@H]2S[C@@H]2S[C@@]1(C)Br | 52.9 ± 2.1 | +6.8 ± 0.8 |  |
| C=C=C=C1C(=S)CSC1(C)Br | 61.5 ± 0.8 | +0.1 ± 0.8 | [1,3] hydrogen shift |


From NC1(SC(O)=S)C(=O)NC1=O

| product | barrier (kcal/mol) | reaction energy (kcal/mol) | kind |
|---|---|---|---|
| N=C1C(=O)NC1=O.OC(=S)S | 28.4 ± 0.8 | +23.1 ± 0.8 |  |
| NC1(SC(=O)S)C(=O)NC1=O | 33.2 ± 0.8 | -4.6 ± 0.8 | [1,3] hydrogen shift |
| NC1(S)C(=O)NC1=O.O=C=S | 42.3 ± 0.8 | -9.7 ± 0.8 |  |
| N=C=O.NC(=C=O)SC(O)=S | 56.9 ± 0.8 | +27.1 ± 0.8 | retro-[2+2] cycloaddition |
| [NH2+]=C(SC(O)=S)/C([O-])=N\C=O | 100.8 ± 0.8 | +37.5 ± 0.8 |  |


From CNC(=N)OC

| product | barrier (kcal/mol) | reaction energy (kcal/mol) | kind |
|---|---|---|---|
| C/N=C(/N)OC | 49.6 ± 0.4 | +6.3 ± 0.4 | [1,3] hydrogen shift |
| CNC(=O)NC | 58.2 ± 0.4 | -19.2 ± 0.4 | [1,3] shift of a group |
| CN=C=N.CO | 58.8 ± 0.4 | +27.1 ± 0.4 | loss of methanol |
| CN.COC#N | 67.0 ± 0.4 | +32.9 ± 0.4 | loss of methylamine |
| CNC#N.CO | 69.4 ± 0.4 | +23.5 ± 0.4 | loss of methanol |
| CNC1(N)CO1 | 71.0 ± 0.5 | +21.8 ± 0.4 |  |
| C=O.CN[C]N | 84.8 ± 0.4 | +48.2 ± 0.4 | loss of formaldehyde |


From O=C=C=C1OCC1C(F)F

| product | barrier (kcal/mol) | reaction energy (kcal/mol) | kind |
|---|---|---|---|
| C=CC(F)F.O=C=C=C=O | 45.3 ± 0.8 | -11.9 ± 0.7 | retro-[2+2] cycloaddition |
| C=O.O=C=C=C=CC(F)F | 63.1 ± 0.7 | +29.2 ± 0.7 | retro-[2+2] cycloaddition |
| F.O=C=C=C1OC/C1=C\F | 69.4 ± 0.7 | +21.7 ± 0.7 | loss of hydrogen fluoride |
| O=CC#COCC=C(F)F | 72.5 ± 0.8 | +25.6 ± 0.7 |  |
| O=C=CC1=C(C(F)F)CO1 | 78.4 ± 0.7 | -0.3 ± 0.7 |  |
| O=C=C=C=C(CO)C(F)F | 89.3 ± 0.7 | +9.7 ± 0.7 |  |


From O=C=C(Cl)OO

| product | barrier (kcal/mol) | reaction energy (kcal/mol) | kind |
|---|---|---|---|
| O=C(O)C(=O)Cl | 4.9 ± 2.0 | -104.8 ± 0.4 | [1,3] shift of a group |


From CC#C[C@@]1(C)S[C@H]1C

| product | barrier (kcal/mol) | reaction energy (kcal/mol) | kind |
|---|---|---|---|
| C=CSC(C)=C=CC | 51.0 ± 0.6 | +8.1 ± 0.6 |  |
| C=C(C#CC)C(C)S | 54.9 ± 2.1 | +3.5 ± 0.6 |  |
| C=C=C=C(C)C(C)S | 55.5 ± 0.6 | +12.9 ± 0.6 |  |
| CC#CC(C)(C)C=S | 57.8 ± 0.6 | +5.0 ± 0.6 |  |
| C=CC(C)(S)C#CC | 61.8 ± 0.6 | +8.1 ± 0.6 |  |
| CC#CC(=S)C(C)C | 68.2 ± 2.1 | -0.3 ± 0.6 |  |